Loss of acetylene, calculated barrier and reaction energy (electronic energies, gas phase; products apart, ions in contact; closed-shell steps only; from a machine-learned potential, ±0.5 kcal/mol)

(barrier, reaction energy; kcal/mol)
C=CN=C=C(C)O | C#C.CC(O)C#N | 52 | 8
C=CO/C=C(/C)C=O | C#C.CC(C=O)C=O | 63 | 29
C=CCC=[NH2+] | C#C.C=C[NH3+] | 68 | 44
C=CC(C)C(=O)F | C#C.C/C=C(/O)F | 80 | 61
C=CC(=C=O)N(C)C | C#C.CN(C)C#CO | 84 | 72
C=COBC(C)O | C#C.CC(O)BO | 88 | 27